Isomers, calculated energies in kcal/mol (electronic energies, gas phase; best shapes found; ±0.4 kcal/mol)

| isomer | energy |
|---|---|
| O=C(CCl)NO | 0.0 |
| O/N=C(/O)CCl | 7.4 |
| OC1(CCl)NO1 | 21.2 |
| ON/C(O)=C\Cl | 24.1 |